Calculated relative energies of isomers, kcal/mol (electronic energies, gas phase; best shapes found; from a machine-learned potential)

CO[C@H](N)[C@@](Cl)(C=O)NO  0
CO[C@H](N)[C@]1(Cl)NO[C@@H]1O  10 ± 1
CO[C@@H]1N[C@@H](O)[C@@]1(Cl)NO  11 ± 1

CSc1[nH]ncc1C  0
CSn1cc(C)cn1  12 ± 1
CSC1=NN=CC1C  19 ± 1
CSC1(C)C=NN=C1  25 ± 1
CSC1N=NC=C1C  26 ± 1

C=C(CBr)C(=O)C(N)=O  0
C=C1COC(N)(Br)C1=O  13 ± 1
C=C1COC1(Br)C(N)=O  24 ± 1
C=C1COC1(Br)C(=N)O  39 ± 1
N[C@H]1OCC2=CO[C@@]21Br  62 ± 1

C=C(C)C1=C([O-])C=[NH+]SO1  0
C=C=C1OSNC=C1OC  8 ± 1
C#CC1=C(OC)CNSO1  12 ± 1
C=C=C(O)/C(=C\N=S)OC  13 ± 2